Calculated reactions, lowest barriers found (gas phase, no zero-point energy; products apart)

{"reactant": "C=C(CN(C)C)C(C)=O", "reactions_kcal_mol": [{"product": "C=[N+](C)C/C(C)=C(/C)[O-]", "barrier": 38, "reaction_energy": 31, "error": 1, "type": "[1,5] hydrogen shift"}, {"product": "C=C(O)C(=C)CN(C)C", "barrier": 69, "reaction_energy": 12, "error": 1, "type": "[1,3] hydrogen shift"}]}


{"reactant": "NC#CCOC1(O)CC1", "reactions_kcal_mol": [{"product": "C=C=C(N)CCC(=O)O", "barrier": 45, "reaction_energy": -51, "error": 1}, {"product": "NC#CCO.O=C1CC1", "barrier": 51, "reaction_energy": 23, "error": 1}, {"product": "N[C]C1COC2(CC2)O1", "barrier": 51, "reaction_energy": 4, "error": 1}, {"product": "CCC(=O)OCC#CN", "barrier": 53, "reaction_energy": -38, "error": 1}, {"product": "C=C=C=N.OC1(O)CC1", "barrier": 60, "reaction_energy": 16, "error": 1}, {"product": "C=C=C(N)O.O=C1CC1", "barrier": 60, "reaction_energy": 17, "error": 1}]}


{"reactant": "O=C1CN2CNCC12", "reactions_kcal_mol": [{"product": "C1=NCNC1.C=C=O", "barrier": 50, "reaction_energy": 12, "error": 2, "type": "retro-[2+2] cycloaddition"}, {"product": "C=NCNCC=C=O", "barrier": 52, "reaction_energy": 14, "error": 2}, {"product": "O=CCN1C=CNC1", "barrier": 64, "reaction_energy": 4, "error": 1}, {"product": "OC1=CN2CNCC12", "barrier": 78, "reaction_energy": 16, "error": 1}, {"product": "O[C@@]12CN3CN1C[C@H]32", "barrier": 81, "reaction_energy": 39, "error": 1}]}


{"reactant": "CC1=CCN(C)C(C)=C1Br", "reactions_kcal_mol": [{"product": "CC1=C[CH-][N+](C)=C(C)C1Br", "barrier": 43, "reaction_energy": 21, "error": 1, "type": "hydrogen shift"}, {"product": "CC1=C(Br)C(C)N(C)C=C1", "barrier": 50, "reaction_energy": -3, "error": 1, "type": "[1,5] hydrogen shift"}, {"product": "CC1=C(Br)[C@@]2(C)[C@@H](C1)N2C", "barrier": 73, "reaction_energy": 12, "error": 1}, {"product": "CC1=[C-]C[NH+](C)C(C)=C1Br", "barrier": 91, "reaction_energy": 71, "error": 1, "type": "hydrogen shift"}]}


{"reactant": "C=C=C(N)N(C)C=S", "reactions_kcal_mol": [{"product": "C=C1C(N)=[N+](C)C1[S-]", "barrier": 29, "reaction_energy": 8, "error": 1, "type": "ring closure (ring of 4)"}, {"product": "C/N=C\\SCC#CN", "barrier": 46, "reaction_energy": 12, "error": 1, "type": "[3,3] sigmatropic shift"}, {"product": "CC#CN.CN=C=S", "barrier": 59, "reaction_energy": 11, "error": 1}]}


{"reactant": "C=C(N=O)C(=C=S)OC", "reactions_kcal_mol": [{"product": "COC1=C(N=O)CC1=S", "barrier": 29, "reaction_energy": -9, "error": 2, "type": "ring closure (ring of 4)"}, {"product": "COC(=C=S)C1=NOC1", "barrier": 37, "reaction_energy": 1, "error": 1, "type": "ring closure (ring of 4)"}, {"product": "C=[O+]/C(=C/[S-])C(=C)N=O", "barrier": 41, "reaction_energy": 29, "error": 2, "type": "[1,4] hydrogen shift"}, {"product": "C=C(C#CS)N=O.C=O", "barrier": 53, "reaction_energy": 21, "error": 1, "type": "loss of formaldehyde"}]}